Computed reactant, transition state and product (electronic energies, gas phase; ±0.7 kcal/mol)

C=C(N)OC(C)(N)/N=C/Cl → C/C(N)=N\C(Cl)CC(N)=O ([3,3] sigmatropic shift)

Reactant (Å):
C -1.93 1.27 0.64
C -0.93 0.48 1.02
N -1.07 -0.73 1.71
O 0.37 0.80 0.74
C 1.05 0.17 -0.40
C 1.33 -1.30 -0.13
N 2.28 0.86 -0.58
N 0.25 0.46 -1.58
C -0.69 -0.32 -1.86
Cl -1.72 0.01 -3.21
H -2.95 1.06 0.94
H -1.73 2.13 0.02
H -0.36 -0.85 2.41
H -1.99 -0.84 2.11
H 2.00 -1.37 0.73
H 1.83 -1.72 -0.99
H 0.43 -1.85 0.10
H 2.09 1.81 -0.85
H 2.82 0.85 0.27
H -0.97 -1.23 -1.35

Transition state (Å), 11.0 kcal/mol above it:
C -1.88 0.99 0.27
C -0.91 0.41 1.04
N -1.17 -0.77 1.75
O 0.33 0.77 0.98
C 1.19 0.17 -0.55
C 1.45 -1.25 -0.14
N 2.32 0.95 -0.60
N 0.28 0.50 -1.52
C -0.86 -0.10 -1.52
Cl -1.97 0.29 -2.79
H -2.91 0.65 0.31
H -1.67 1.93 -0.21
H -0.49 -0.94 2.47
H -2.12 -0.86 2.09
H 2.10 -1.27 0.73
H 1.95 -1.76 -0.97
H 0.54 -1.78 0.10
H 2.12 1.90 -0.88
H 2.90 0.89 0.22
H -1.10 -1.05 -1.05

Product (Å), at -40.2 kcal/mol:
C -1.62 0.85 0.27
C -0.87 0.40 1.50
N -1.44 -0.66 2.15
O 0.18 0.88 1.86
C 1.29 0.11 -1.07
C 1.49 -1.19 -0.34
N 2.46 0.70 -1.49
N 0.20 0.71 -1.35
C -1.05 0.15 -0.97
Cl -2.22 0.38 -2.33
H -2.68 0.62 0.35
H -1.48 1.92 0.14
H -1.02 -0.95 3.02
H -2.38 -0.95 1.96
H 1.61 -0.97 0.72
H 2.38 -1.69 -0.71
H 0.64 -1.86 -0.45
H 2.36 1.67 -1.75
H 3.29 0.49 -0.96
H -1.04 -0.93 -0.82

Bond lengths, start to saddle to product (Å; atoms in order): O4–C5 1.47, 1.86, 3.22; C1–C9 3.21, 2.33, 1.53


CCN(C)C(C)OCl → CCN(C)C(C)=O.Cl (loss of hydrogen chloride)

Reactant (Å):
C 1.58 -0.48 -1.65
C 0.20 0.17 -1.61
N -0.58 -0.02 -0.39
C -0.85 -1.41 -0.07
C -0.30 0.87 0.67
C -1.32 0.83 1.79
O 1.03 0.52 1.20
Cl 1.64 1.75 2.19
H 1.51 -1.56 -1.50
H 2.23 -0.07 -0.88
H 2.03 -0.31 -2.63
H 0.29 1.25 -1.76
H -0.40 -0.22 -2.43
H -1.70 -1.48 0.61
H 0.00 -1.94 0.38
H -1.12 -1.92 -0.99
H -0.21 1.87 0.26
H -2.31 1.01 1.39
H -1.09 1.60 2.52
H -1.31 -0.13 2.29

Transition state (Å), 50.7 kcal/mol above it:
C 1.85 -0.77 -1.42
C 0.60 0.10 -1.40
N -0.28 -0.15 -0.26
C -1.00 -1.40 -0.23
C -0.30 0.83 0.77
C -1.38 0.68 1.82
O 0.98 0.67 1.21
Cl 0.39 3.55 1.04
H 1.60 -1.83 -1.49
H 2.43 -0.60 -0.52
H 2.45 -0.52 -2.30
H 0.88 1.15 -1.36
H 0.00 -0.07 -2.30
H -1.47 -1.54 0.73
H -0.32 -2.23 -0.41
H -1.76 -1.40 -1.01
H -0.43 1.85 0.29
H -2.37 0.69 1.36
H -1.30 1.53 2.49
H -1.23 -0.23 2.39

Product (Å), at -60.3 kcal/mol:
C 1.90 -0.90 -1.18
C 0.64 -0.08 -1.36
N -0.31 -0.27 -0.26
C -1.27 -1.34 -0.42
C -0.20 0.51 0.83
C -1.20 0.34 1.94
O 0.69 1.37 0.91
Cl -0.06 4.25 0.20
H 1.68 -1.96 -1.10
H 2.42 -0.58 -0.28
H 2.57 -0.76 -2.03
H 0.88 0.98 -1.41
H 0.12 -0.36 -2.28
H -1.81 -1.51 0.50
H -0.76 -2.26 -0.70
H -1.99 -1.09 -1.21
H 0.33 3.07 0.57
H -2.22 0.47 1.59
H -0.97 1.09 2.70
H -1.11 -0.65 2.39

Changing bonds at start, saddle and product (Å; atoms numbered as listed): C5–H17 1.09, 1.14, 2.62; O7–Cl8 1.69, 2.94, 3.06; Cl8–H17 2.68, 2.02, 1.30


C[C@H]1[C@H](N)[C@@]2(C)CN[C@@H]12 → C/C=C\NC/C(C)=C/N

Reactant (Å):
C 0.67 -2.07 -1.07
C -0.29 -1.24 -0.25
C 0.31 -0.40 0.91
N -0.41 -0.64 2.15
C -0.15 0.90 0.20
C -0.80 2.00 0.98
C 0.83 1.31 -0.92
N -0.06 0.71 -1.94
C -0.86 0.05 -0.90
H 1.08 -2.89 -0.48
H 1.52 -1.48 -1.42
H 0.17 -2.50 -1.94
H -1.10 -1.86 0.14
H 1.40 -0.47 1.01
H -0.27 -1.59 2.46
H -0.05 -0.04 2.89
H -1.22 2.75 0.30
H -1.61 1.62 1.61
H -0.08 2.51 1.62
H 1.82 0.84 -0.82
H 0.96 2.39 -1.05
H 0.39 0.09 -2.60
H -1.94 0.06 -1.09

Transition state (Å), 58.8 kcal/mol above it:
C 0.48 -2.16 -1.55
C -0.50 -1.48 -0.66
C 0.59 -0.11 1.39
N -0.11 -0.40 2.56
C -0.03 0.76 0.35
C -0.80 1.94 0.91
C 0.92 1.16 -0.80
N -0.11 0.77 -1.78
C -0.82 -0.02 -0.75
H 0.72 -3.15 -1.18
H 1.41 -1.59 -1.63
H 0.10 -2.27 -2.58
H -1.11 -2.08 0.00
H 1.42 -0.76 1.15
H 0.44 -0.84 3.28
H -0.65 0.37 2.93
H -1.18 2.55 0.09
H -1.66 1.62 1.50
H -0.16 2.56 1.54
H 1.83 0.54 -0.81
H 1.21 2.22 -0.84
H 0.23 0.24 -2.57
H -1.90 0.15 -0.76

Product (Å), at -13.6 kcal/mol:
C -0.57 -2.01 -3.17
C -0.84 -2.05 -1.70
C 0.73 0.43 2.30
N 0.09 0.75 3.49
C 0.48 1.02 1.12
C -0.52 2.14 1.01
C 1.17 0.56 -0.12
N 0.22 0.06 -1.12
C -0.45 -1.12 -0.82
H -0.43 -3.02 -3.57
H 0.34 -1.45 -3.41
H -1.39 -1.56 -3.73
H -1.42 -2.88 -1.32
H 1.42 -0.40 2.36
H 0.62 0.54 4.32
H -0.29 1.68 3.53
H -0.70 2.39 -0.03
H -1.48 1.86 1.45
H -0.17 3.04 1.52
H 1.92 -0.19 0.14
H 1.69 1.40 -0.59
H 0.58 0.09 -2.06
H -0.69 -1.23 0.23

Bond lengths, start to saddle to product (Å; atoms in order): C2–C3 1.55, 2.70, 4.96; C5–C9 1.56, 1.56, 3.03